Computed reactions, easiest found (electronic energies, gas phase; reactants and products apart)

CO[SiH2]/C=C/CCS
1. C=CC[SiH2]OC.C=S; ΔE 29 ± 1 kcal/mol; Ea = 43 ± 1 kcal/mol
2. CO[SiH2]CC1CCS1; ΔE -2 ± 1 kcal/mol; Ea = 55 ± 2 kcal/mol
3. C=C/C=C/[SiH2]OC.S; ΔE 17 ± 1 kcal/mol; Ea = 72 ± 1 kcal/mol  (loss of hydrogen sulfide)
4. SCCC1CO[SiH2]C1; ΔE -16 ± 1 kcal/mol; Ea = 99 ± 1 kcal/mol

* * *

CC1(C)OCNO1
1. C=[NH+][O-].CC(C)=O; ΔE 21 ± 1 kcal/mol; Ea = 31 ± 1 kcal/mol  (retro-[3+2] cycloaddition)
2. C=C(C)ONCO; ΔE 15 ± 1 kcal/mol; Ea = 62 ± 1 kcal/mol
3. CC1(C)OC=NO1.[H][H]; ΔE 18 ± 1 kcal/mol; Ea = 95 ± 1 kcal/mol  (loss of hydrogen)

* * *

CN[C@@H](O)[C@](C)(F)NC
1. C/N=C(\C)C(O)NC.F; ΔE 15 ± 1 kcal/mol; Ea = 41 ± 1 kcal/mol  (loss of hydrogen fluoride)
2. CN.CNC(C)(F)C=O; ΔE 19 ± 1 kcal/mol; Ea = 42 ± 1 kcal/mol  (loss of methylamine)
3. CN/C(C)=C(/O)NC.F; ΔE 20 ± 1 kcal/mol; Ea = 42 ± 1 kcal/mol  (loss of hydrogen fluoride)
4. C=C(NC)C(O)NC.F; ΔE 18 ± 1 kcal/mol; Ea = 70 ± 1 kcal/mol  (loss of hydrogen fluoride)

* * *

C=C=C(O)C(F)=S
1. C#C/C(O)=C(/F)S; ΔE 15 ± 1 kcal/mol; Ea = 45 ± 1 kcal/mol  ([1,5] hydrogen shift)
2. C=C1C(=O)C1(F)S; ΔE 24 ± 1 kcal/mol; Ea = 46 ± 1 kcal/mol
3. C[C@@]12S[C@]1(F)C2=O; ΔE 20 ± 1 kcal/mol; Ea = 69 ± 1 kcal/mol
4. CC1=C(C(F)=S)O1; ΔE 41 ± 1 kcal/mol; Ea = 70 ± 1 kcal/mol
5. C#CC(=O)C(F)=S.[H][H]; ΔE 38 ± 1 kcal/mol; Ea = 81 ± 1 kcal/mol  (loss of hydrogen)

* * *

ClC1=C2CC12Br.OC1(O)OC1F
1. F.O=C(O)O/C=C1/CC(Br)=C1Cl; ΔE -91 ± 1 kcal/mol; Ea = 28 ± 1 kcal/mol

* * *

C=NCC(=O)/C(C)=N\C(=S)Cl
1. C=NCC1=C(C)N=C(Cl)SO1; ΔE 11 ± 1 kcal/mol; Ea = 37 ± 2 kcal/mol  (ring closure (ring of 6))

* * *

N=C1NCC(=O)CN1
1. NC1=NCC(=O)CN1; ΔE -1 ± 1 kcal/mol; Ea = 43 ± 1 kcal/mol  ([1,3] hydrogen shift)
2. N=C1NC[C@@H]2O[C@@H]2N1; ΔE 20 ± 1 kcal/mol; Ea = 58 ± 1 kcal/mol
3. N=C1NCC2(O)CN12; ΔE 24 ± 1 kcal/mol; Ea = 70 ± 1 kcal/mol
4. N#CNCC(=O)CN; ΔE 15 ± 1 kcal/mol; Ea = 72 ± 1 kcal/mol
5. N=C1NC=C(O)CN1; ΔE 10 ± 1 kcal/mol; Ea = 73 ± 1 kcal/mol  ([1,3] hydrogen shift)
6. N=C=NCC(=O)CN; ΔE 19 ± 1 kcal/mol; Ea = 73 ± 1 kcal/mol

* * *

C=C1CC2(C)OC1=C2C
1. C=C1CC(C)=C(C)C1=O; ΔE -108 ± 1 kcal/mol; Ea = 15 ± 1 kcal/mol  (ring opening)
2. C=C1C2=C(C)CC1(C)O2; ΔE 4 ± 1 kcal/mol; Ea = 33 ± 1 kcal/mol  ([1,5] hydrogen shift)